Easiest reactions found, calculated (gas phase, electronic energies)

**CC1=C(C)C(N=O)CN1**
* CC1=NC[C@@H]2N(O)[C@]12C, Ea = 29.1 ± 0.6 kcal/mol, ΔE 1.4 ± 0.6 kcal/mol
* C=C1C(C)=[NH+]CC1N[O-], Ea = 52.9 ± 2.1 kcal/mol, ΔE 25.6 ± 2.1 kcal/mol  ([1,4] hydrogen shift)
* C=[N+]=C(C)/C(C)=C\N[O-], Ea = 54.6 ± 0.7 kcal/mol, ΔE 8.5 ± 0.6 kcal/mol
* CC1=C(C)/C(=N\O)CN1, Ea = 61.8 ± 0.6 kcal/mol, ΔE -20.0 ± 0.6 kcal/mol  ([1,3] hydrogen shift)